Loss of formaldehyde: 9 computed examples (electronic energies, gas phase; closed-shell steps only; machine-learned potential, ±0.6 kcal/mol)

(barrier; kcal/mol)
CC(C)=C=NCO | C=O.CC(C)C#N | 25.2
CCC#CN(C)CO | C=O.CCC=C=NC | 38.7
CCC(=N)N(CC)OC | C=O.CC/N=C(/N)CC | 40.2
CC#CC([SiH3])CO | C=O.CC=C=C[SiH3] | 45.7
CCC#CN(C)CO | C=O.CCC#CNC | 47.3
C=C(C)C(/C=N/C)OC | C/N=C/C=C(C)C.C=O | 49.2
COC/C(C)=N/C(Cl)OC | C=O.COCC(C)/N=C/Cl | 50.1
CC#CC([SiH3])CO | C=O.CC#CC[SiH3] | 90.2
OC[C@H]1SN=C[C@@H]1O | C=O.OC1C=NSC1 | 95.8